Isomers, calculated energies in kcal/mol (gas phase, electronic energies; best shapes found; ±0.5 kcal/mol)

C=C(Br)/C(O)=N/C(C)=O < C=C(Br)C(=O)/N=C(\C)O < C=C(O)/N=C(\O)C(=C)Br
0.0, 3.6, 20.9

CC1=C(N)CCP1 < CC1=PCCC1N < C[C@H]1P2CC[C@]12N < C/C=C(/N)C(C)=P
0.0, 4.6, 16.6, 23.5